Lowest calculated barriers found (gas phase, no zero-point energy; relative to separate molecules; products apart, ions in contact; closed-shell steps only)

reactant: CC(=C=NN)C(C)CCl
product: C=C(C)C(C)=C=NN.Cl
barrier: 60.0 ± 0.6 kcal/mol
reaction energy: 13.8 ± 0.6 kcal/mol

reactant: CC(=C=NN)C(C)CCl
product: C/C(=C/N=N)C(C)CCl
barrier: 60.4 ± 0.7 kcal/mol
reaction energy: -9.5 ± 0.6 kcal/mol

reactant: CC(=C=NN)C(C)CCl
product: C=CCCl.CC#CNN
barrier: 65.9 ± 0.7 kcal/mol
reaction energy: 42.3 ± 0.6 kcal/mol

reactant: CC(=C=NN)C(C)CCl
product: C/C=C\Cl.CC#CNN
barrier: 68.8 ± 0.7 kcal/mol
reaction energy: 40.0 ± 0.6 kcal/mol

---

reactant: CC1CCCSS1
product: C=CCC(C)[SH]=S
barrier: 56.7 ± 0.5 kcal/mol
reaction energy: 38.2 ± 0.5 kcal/mol

reactant: CC1CCCSS1
product: C=CCCCSS
barrier: 71.6 ± 2.1 kcal/mol
reaction energy: 22.9 ± 0.5 kcal/mol

reactant: CC1CCCSS1
product: C/C=C/CCSS
barrier: 73.7 ± 0.5 kcal/mol
reaction energy: 20.5 ± 0.5 kcal/mol

reactant: CC1CCCSS1
product: C/C=C\CCSS
barrier: 73.7 ± 2.1 kcal/mol
reaction energy: 21.4 ± 0.5 kcal/mol

reactant: CC1CCCSS1
product: CC(S)CCC=S
barrier: 77.0 ± 0.5 kcal/mol
reaction energy: 24.8 ± 0.5 kcal/mol

reactant: CC1CCCSS1
product: C=CCC(C)SS
barrier: 78.3 ± 2.1 kcal/mol
reaction energy: 21.4 ± 0.5 kcal/mol

reactant: CC1CCCSS1
product: CCC1CCSS1
barrier: 87.2 ± 0.5 kcal/mol
reaction energy: 4.5 ± 0.5 kcal/mol

---

reactant: COCCCl.Oc1ccccc1
product: COCCCl.O=C1C=CC=CC1
barrier: 42.9 ± 0.8 kcal/mol
reaction energy: 18.8 ± 0.8 kcal/mol

reactant: COCCCl.Oc1ccccc1
product: COC(CCl)C1(O)C=CCC=C1
barrier: 69.6 ± 0.9 kcal/mol
reaction energy: 11.6 ± 0.8 kcal/mol

reactant: COCCCl.Oc1ccccc1
product: COCC(Cl)C1(O)C=CCC=C1
barrier: 71.0 ± 0.8 kcal/mol
reaction energy: 11.7 ± 0.8 kcal/mol

reactant: COCCCl.Oc1ccccc1
product: OC1(COCCCl)C=CCC=C1
barrier: 73.1 ± 0.8 kcal/mol
reaction energy: 10.6 ± 0.9 kcal/mol

reactant: COCCCl.Oc1ccccc1
product: COC[C@@H](Cl)[C@@H]1C=CCC(O)=C1
barrier: 73.3 ± 0.9 kcal/mol
reaction energy: 7.9 ± 0.8 kcal/mol

reactant: COCCCl.Oc1ccccc1
product: OC1=CC(COCCCl)C=CC1
barrier: 78.1 ± 0.9 kcal/mol
reaction energy: 8.7 ± 0.8 kcal/mol

reactant: COCCCl.Oc1ccccc1
product: COC[C@@H](Cl)[C@H]1C=C[C@H](O)C=C1
barrier: 79.1 ± 0.8 kcal/mol
reaction energy: 13.7 ± 0.8 kcal/mol

reactant: COCCCl.Oc1ccccc1
product: O[C@H]1C=C[C@H](COCCCl)C=C1
barrier: 82.2 ± 0.8 kcal/mol
reaction energy: 12.8 ± 0.9 kcal/mol

---

reactant: CP(C)CCl.F
product: CCl.CP(C)F
barrier: 66.3 ± 0.5 kcal/mol
reaction energy: -12.2 ± 0.4 kcal/mol

---

reactant: CSCCl.[SiH4]
product: CSC.[SiH3]Cl
barrier: 44.3 ± 0.4 kcal/mol
reaction energy: -36.8 ± 0.3 kcal/mol

reactant: CSCCl.[SiH4]
product: C[S+](C)[SiH3].[Cl-]
barrier: 57.6 ± 0.4 kcal/mol
reaction energy: 2.2 ± 0.3 kcal/mol

reactant: CSCCl.[SiH4]
product: [H][H].[SiH3]CSCCl
barrier: 80.0 ± 0.4 kcal/mol
reaction energy: 5.8 ± 0.3 kcal/mol

reactant: CSCCl.[SiH4]
product: CSC([SiH3])Cl.[H][H]
barrier: 80.6 ± 0.4 kcal/mol
reaction energy: 5.9 ± 0.3 kcal/mol

reactant: CSCCl.[SiH4]
product: C.[SiH3]SCCl
barrier: 81.4 ± 0.3 kcal/mol
reaction energy: -24.0 ± 0.4 kcal/mol

---

reactant: C=CC(=C)C.COC(=O)CCl
product: COC1(CCl)CC(C)=CCO1
barrier: 36.2 ± 0.8 kcal/mol
reaction energy: -11.8 ± 0.8 kcal/mol

reactant: C=CC(=C)C.COC(=O)CCl
product: C=CC(C)CO/C(=C/Cl)OC
barrier: 53.1 ± 0.8 kcal/mol
reaction energy: 17.5 ± 0.8 kcal/mol

reactant: C=CC(=C)C.COC(=O)CCl
product: C=C/C(C)=C\C(O)(CCl)OC
barrier: 76.6 ± 0.8 kcal/mol
reaction energy: 2.0 ± 0.8 kcal/mol